Loss of water, calculated (gas phase, electronic energies; products apart; closed-shell steps only; machine-learned potential, ±0.6 kcal/mol)

barrier, reaction energy in kcal/mol
C=C=C=CC(O)NC → C=C=C=C/C=N\C.O: 49.4, +9.6
C=C(OC(C)(N)O)C(C)=O → C=C(N)OC(=C)C(C)=O.O: 57.7, +21.2
CN(CO)CC(O)N[SiH3] → CN(CO)C/C=N/[SiH3].O: 59.0, +16.3
CN(CO)CC(O)N[SiH3] → CN(CO)C/C=N\[SiH3].O: 60.0, +16.8
CCPC(C)(O)OC → C=C(OC)PCC.O: 63.4, +14.7
CC(O)OC(N)N → C=COC(N)N.O: 65.3, +22.0
CC[C@@](Cl)(SC)[C@@H](C)O → C=CC(Cl)(CC)SC.O: 75.2, +16.0
CP(C)CN(C=O)CCC(=O)O → CP(C)CN(C=O)CC=C=O.O: 79.7, +37.3
CN(C=O)CCC(=O)O → CN(C=O)CC=C=O.O: 80.3, +39.0
C/C(O)=C(/C)SC(F)[SiH3] → C=C=C(C)SC(F)[SiH3].O: 84.9, +30.6